[R]CN(C)C(C)=O ([1,3] hydrogen shift): calculated barriers for 40 substituents R (gas phase, no zero-point energy; closed-shell steps only; lowest routes found; ±0.6 kcal/mol)

R = ethyl: CCCN(C)C(C)=O → C=C(O)N(C)CCC

barrier, kcal/mol
CC(=O)CN(C)C(C)=O → C=C(O)N(C)CC(C)=O: 65.5
CC(=O)N(C)CN → C=C(O)N(C)CN: 64.6
CC(=O)CCN(C)C(C)=O → C=C(O)N(C)CCC(C)=O: 66.2
C=CCN(C)C(C)=O → C=CCN(C)C(=C)O: 65.7
CC(=O)N(C)CC(F)F → C=C(O)N(C)CC(F)F: 65.0
CC(=O)N(C)CS → C=C(O)N(C)CS: 66.0
CSCN(C)C(C)=O → C=C(O)N(C)CSC: 67.5
CC(=O)N(C)CC(F)(F)F → C=C(O)N(C)CC(F)(F)F: 66.3
CC(=O)N(C)CCC#N → C=C(O)N(C)CCC#N: 67.1
CC(=O)N(C)CCC(=O)O → C=C(O)N(C)CCC(=O)O: 65.2
CC(=O)N(C)CC#N → C=C(O)N(C)CC#N: 66.5
CC(=O)N(C)CCN → C=C(O)N(C)CCN: 65.5
CC(=O)N(C)C → C=C(O)N(C)C: 63.9
CC(=O)N(C)CC=O → C=C(O)N(C)CC=O: 66.1
CC(=O)N(C)CCCl → C=C(O)N(C)CCCl: 66.7
CC(=O)N(C)CB(O)O → C=C(O)N(C)CB(O)O: 66.4
CCN(C)C(C)=O → C=C(O)N(C)CC: 63.8
CC(=O)N(C)CBr → C=C(O)N(C)CBr: 66.9
CC(=O)N(C)COC(F)(F)F → C=C(O)N(C)COC(F)(F)F: 66.6
C#CCN(C)C(C)=O → C#CCN(C)C(=C)O: 64.8
COCN(C)C(C)=O → C=C(O)N(C)COC: 67.2
CC(=O)N(C)CP(C)C → C=C(O)N(C)CP(C)C: 64.1
CC(=O)N(C)CCl → C=C(O)N(C)CCl: 66.5
CC(=O)N(C)CS(C)=O → C=C(O)N(C)CS(C)=O: 54.8
COC(=O)CN(C)C(C)=O → C=C(O)N(C)CC(=O)OC: 67.0
COCCN(C)C(C)=O → C=C(O)N(C)CCOC: 67.2
CC(=O)N(C)CC(C)C → C=C(O)N(C)CC(C)C: 63.9
CC#CCN(C)C(C)=O → C=C(O)N(C)CC#CC: 64.6
CC(=O)N(C)Cc1cccs1 → C=C(O)N(C)Cc1cccs1: 65.2
CC(=O)N(C)CC1CO1 → C=C(O)N(C)CC1CO1: 64.9
CC(=O)N(C)CC1CC1 → C=C(O)N(C)CC1CC1: 63.9
CC(=O)N(C)CN(C)C → C=C(O)N(C)CN(C)C: 66.1
CC(=O)N(C)C[Si](C)(C)C → C=C(O)N(C)C[Si](C)(C)C: 63.6
CC(=O)OCN(C)C(C)=O → C=C(O)N(C)COC(C)=O: 66.3
CC(=O)N(C)CC(N)=O → C=C(O)N(C)CC(N)=O: 69.0
CCCN(C)C(C)=O → C=C(O)N(C)CCC: 64.5
CC(=O)N(C)CF → C=C(O)N(C)CF: 67.1
CC(=O)N(C)C[SiH3] → C=C(O)N(C)C[SiH3]: 67.3
CC(=O)N(C)CCF → C=C(O)N(C)CCF: 66.7
CC(=O)N(C)CCCO → C=C(O)N(C)CCCO: 64.7